Addition, calculated (gas phase, no zero-point energy; relative to separate molecules; closed-shell steps only)

barrier in eV
- ClC1=CNOC1.OCC(F)CS → OC[C@@H](F)CS[C@H]1NOC[C@@H]1Cl: 1.60 ± 0.04
- CC(=O)C1CO1.S → C[C@@](O)(S)[C@H]1CO1: 1.67 ± 0.02
- ClC1=CNOC1.OCC(F)CS → F[C@@H](CS)CO[C@H]1NOC[C@@H]1Cl: 1.84 ± 0.04
- BrC1=NCCO1.FC1=CCN=N1 → F[C@@]1([C@]2(Br)N=CCO2)CCN=N1: 1.91 ± 0.04
- C=C(C)C1CO1.c1ccoc1 → C=C(C[C@@H]1C=COC1)[C@H]1CO1: 2.09 ± 0.02
- C1=CCC=C1.OB(O)C1CO1 → OB(O)[C@@H]1O[C@H]1[C@@H]1C=CCC1: 2.58 ± 0.03
- C1CO1.C=CC(=C)OC → CO/C(C)=C/CC1CO1: 2.78 ± 0.09
- NCC1CO1.c1cc[nH]c1 → C1=CN[C@@H](NC[C@@H]2CO2)C1: 2.85 ± 0.03
- C=CO.FC(F)(F)OC1CO1 → OCCC1(OC(F)(F)F)CO1: 4.15 ± 0.04
- C=COC.CN(C)C1CO1 → COCCCN(C)C1CO1: 4.38 ± 0.03